Loss of ketene, calculated (gas phase, no zero-point energy; products apart; closed-shell steps only; machine-learned potential, ±3 kJ/mol)

(barrier, reaction energy; kJ/mol)
CC(=O)C1(C)[BH2-][S+]=N1 → C=C=O.CC1=N[SH+][BH2-]1: 103, 52
CC(=O)C1(N=O)CNO1 → C=C=O.O/N=C1/CNO1: 172, 31
C=COC(C#CN)(C=C)OC → C=C=O.C=CC(=C=CN)OC: 173, -7
CC(=O)N(S)C=S → C=C=O.S/C=N/S: 202, 165
CNCC(=O)C(O)C(C)=O → C=C=O.CNC/C(O)=C\O: 246, 168
COP(=O)(O)OCC=O → C=C=O.COP(=O)(O)O: 297, 49
C=C(O)C(C)(CN)CCC → C=C=O.CCCC(C)CN: 382, 78